Loss of ketene: 6 computed examples (gas phase, no zero-point energy; products apart; closed-shell steps only; from a machine-learned potential, ±3 kJ/mol)

reaction energy in kJ/mol
C=C(O)O/C(=N/C)C(C)N>>C=C=O.CNC(=O)C(C)N  -29
C#CON1CCNC1>>C1=NCNC1.C=C=O  -236
C#CON1CCNC1>>C1=NCCN1.C=C=O  -268
C=COC1(C)C=N1>>C=C=O.CC1=NC1  20
C=C(O)O/C(=N/C)C(C)N>>C/N=C(/O)C(C)N.C=C=O  42
C=C(O)[C@@H](NC)[C@@H](C)SOC>>C=C=O.CNCC(C)SOC  69